Lowest calculated barriers found (gas phase, electronic energies; products apart; from a machine-learned potential, ±0.03 eV)

**CC#CCC(F)OC(C)=O**
  CC#C/C=C/F.CC(=O)O   Ea = 2.31 eV, energy change +0.85 eV  (loss of acetic acid)
  CC1=C=C[C@H](F)O[C@@]1(C)O   Ea = 3.00 eV, energy change +1.53 eV
  CC1=C=C[C@H](F)O[C@]1(C)O   Ea = 3.03 eV, energy change +1.53 eV
  C=C1OC(C)=CCC(F)O1   Ea = 4.40 eV, energy change +0.32 eV

---

**CC(=O)NC(F)COC(C)=O**
  CC(=O)OCC(F)/N=C(\C)O   Ea = 2.06 eV, energy change +0.62 eV  ([1,3] hydrogen shift)
  CC1=N[C@H](F)CO[C@](C)(O)O1   Ea = 2.20 eV, energy change +1.19 eV
  CC(=O)N/C=C\OC(C)=O.F   Ea = 2.48 eV, energy change +0.67 eV  (loss of hydrogen fluoride)
  CC(=O)/N=C/COC(C)=O.F   Ea = 2.51 eV, energy change +1.10 eV  (loss of hydrogen fluoride)
  CC(=O)N(C(C)=O)C(F)CO   Ea = 3.29 eV, energy change +0.67 eV
  C=C(O)OCC(F)NC(C)=O   Ea = 3.32 eV, energy change +1.34 eV  ([1,3] hydrogen shift)
  C.CC(=O)OCC(F)N=C=O   Ea = 3.87 eV, energy change +0.83 eV  (loss of methane)
  C.CC(=O)N1C(=O)OCC1F   Ea = 4.20 eV, energy change +0.26 eV  (loss of methane)

---

**CC(F)B(O)O**
  CC(O)B(O)F   Ea = 1.87 eV, energy change -0.01 eV
  C=CB(O)O.F   Ea = 2.39 eV, energy change +0.57 eV  (loss of hydrogen fluoride)
  CCF.O=BO   Ea = 3.31 eV, energy change +1.10 eV
  CC1(F)OB1O.[H][H]   Ea = 4.51 eV, energy change +2.68 eV  (loss of hydrogen)